Ring closure (ring of 4), calculated reaction energy and barrier (gas phase, electronic energies; closed-shell steps only; from a machine-learned potential)

(reaction energy, barrier; kcal/mol)
BrC1=C=CC=CO1 | BrC1=C2C=CC2O1 | +30.4 ± 0.5 | 61.7 ± 0.5
C=C(C=O)C(=C)CCS | O=CC1=C(CCS)CC1 | +4.4 ± 0.6 | 42.2 ± 0.6
N/C(F)=C1/C=CCCC1 | N[C@@]1(F)C2=C[C@H]1CCC2 | +57.1 ± 0.6 | 76.0 ± 0.6
CS/C(O)=N\C(=C=S)C(=O)Br | CSC1(O)N=C(C(=O)Br)C1=S | +18.2 ± 0.8 | 40.9 ± 0.8
C=CC(C)(SC)C(=C)N=C | C=CC(C)(SC)C1=NCC1 | -1.0 ± 0.7 | 37.1 ± 0.7
C=C(C#N)/C(C)=C(/Cl)OC | COC1(Cl)CC(C#N)=C1C | +1.0 ± 0.7 | 41.2 ± 0.7
C=CN=C=C(O)C(=C)O | C=C/N=C1/CC(O)=C1O | -14.0 ± 0.6 | 25.9 ± 0.6
C=C(C)C(C)=C=C=S | CC1=C(C)C(=C=S)C1 | +1.0 ± 0.6 | 36.4 ± 0.6
C=C(NC)/C(Br)=C/CC | CCC1CC(NC)=C1Br | +5.0 ± 0.6 | 39.5 ± 0.6
C=C=C(C=O)C(=C)OC | C=C1CC(OC)=C1C=O | -6.2 ± 0.4 | 34.9 ± 0.4
CC(N)=C=CC#N | CC1=[C-]C(C#N)[NH2+]1 | +64.4 ± 0.5 | 69.9 ± 0.5
C=C=C(Br)C(=C)OCC | C=C1CC(OCC)=C1Br | -9.7 ± 0.6 | 32.9 ± 0.6